Computed reactions and their energies (gas phase, electronic energies; reactants and products apart; closed-shell steps only; from a machine-learned potential, ±0.8 kcal/mol)

reactant: N#[C:1][O:2]C(S)S.NCS[C:3](=O)[F:4]
product: N#[C:1][F:4].NCS[C:3](=O)[O:2]C(S)S
bonds: broken C1-O2, C3-F4; formed C1-F4, O2-C3
reaction energy: 8.8 kcal/mol

reactant: C[CH:2]([CH3:1])[NH:3]CCNN
product: C[CH:2]=[CH2:1].NNCC[NH2:3]
bonds: broken C1-H4, C2-N3; formed N3-H4
reaction energy: 20.3 kcal/mol

reactant: CC(C)N[CH2:1][CH2:2][NH:3]N
product: CC(C)N[CH:1]=[CH2:2].N[NH2:3]
bonds: broken C1-H4, C2-N3; formed N3-H4
reaction energy: 15.3 kcal/mol

reactant: C[CH:1]([CH3:2])[NH:3]CCNN
product: C/[CH:1]=[N:3]/CCNN.[CH4:2]
bonds: broken C1-C2, N3-H4; formed C2-H4
reaction energy: 13.4 kcal/mol

reactant: C=[N:1][NH:2][C@:3](C)([C@H](C)C[SiH2]F)[OH:4]
product: C=[NH+:1][NH-:2].CC(C[SiH2]F)[C:3](C)=[O:4]
bonds: broken N2-C3, O4-H5; formed N1-H5
reaction energy: 31.4 kcal/mol

reactant: C[C@H](C[SiH2]F)[C@@:3](C)([NH:2]N=[CH2:1])[OH:4]
product: CC(C[SiH2]F)[C:3](C)=[O:4].N([CH3:1])=[NH:2]
bonds: broken N2-C3, O4-H5; formed C1-H5
reaction energy: 12.9 kcal/mol

reactant: C=N[NH:1][C@:2](C)([C@H](C)C[SiH2]F)[OH:3]
product: C=N/[N:1]=[C:2](/C)C(C)C[SiH2]F.[OH2:3]
bonds: broken N1-H4, C2-O3; formed O3-H4
reaction energy: 12.2 kcal/mol

reactant: C=NN[C@@:1]([C@H](C)C[SiH2]F)([CH3:2])[OH:3]
product: C=NN[C:1](C(C)C[SiH2]F)=[CH2:2].[OH2:3]
bonds: broken C1-O3, C2-H4; formed O3-H4
reaction energy: 19.9 kcal/mol

reactant: C[C@H](C[SiH2]F)[C@](C)(O)[NH:2]N=[CH2:1]
product: C[C@H](C[SiH2]F)[C@](C)(O)/[N:2]=N/[CH3:1]
bonds: broken N2-H3; formed C1-H3
reaction energy: -0.2 kcal/mol

reactant: C=NN[C@@:1]([C@H](C)C[SiH2]F)([CH3:2])[OH:3]
product: C=NN[C:1](C(C)C[SiH2]F)=[O:3].[CH4:2]
bonds: broken C1-C2, O3-H4; formed C2-H4
reaction energy: -1.9 kcal/mol